Easiest reactions found, calculated (electronic energies, gas phase; relative to separate molecules; machine-learned potential, ±0.04 eV)

From Clc1ccc(C2=CCC2)cc1.F

| product | reaction energy (eV) | barrier (eV) | kind |
|---|---|---|---|
| FC1(c2ccc(Cl)cc2)CCC1 | -0.64 | 1.96 | addition |
| F[C@H]1CC[C@@H]1c1ccc(Cl)cc1 | -0.63 | 2.12 | addition |
| FC1CC(Cl)=CC=C1C1=CCC1 | +0.75 | 2.66 | addition |
| FC1(C2=CCC2)C=CC(Cl)=CC1 | +1.04 | 2.74 | addition |
| F[C@H]1C=C(Cl)C=C[C@@H]1C1=CCC1 | +1.09 | 2.84 | addition |
| F[C@H]1C=C(C2=CCC2)C=C[C@@H]1Cl | +0.90 | 2.85 | addition |